Substituent effects on [R]C1=CC(=O)C=CC1=O with formonitrile oxide ([3+2] cycloaddition), calculated (gas phase, no zero-point energy; relative to separate molecules; lowest routes found; from a machine-learned potential, ±0.9 kcal/mol)

R = carbamoyl: C#[N+][O-].NC(=O)C1=CC(=O)C=CC1=O → NC(=O)C1=CC(=O)C=CC12OC=NO2

| R | barrier (kcal/mol) | reaction energy (kcal/mol) |
|---|---|---|
| trifluoromethoxy | 13 | -30 |
| ethynyl | 13 | -30 |
| 2-thienyl | 13 | -29 |
| H | 14 | -28 |
| cyanomethyl | 15 | -28 |
| mercapto | 15 | -27 |
| carbamoyl | 16 | -25 |
| methylthio | 17 | -28 |
| hydroxy | 19 | -25 |